Computed reactions and their energies (electronic energies, gas phase; reactants and products apart; closed-shell steps only)

CC(C)/C([PH2:1])=[N:2]\S>>CC(C)C(=[PH:1])[NH:2]S
broken P1–H3; formed N2–H3
ΔE 1.0 ± 0.5 kcal/mol

CC(C)/[C:1]([PH2:2])=[N:3]\S>>CC(C)[CH:1]1[PH:2][N:3]1S
broken P2–H4; formed C1–H4, P2–N3
ΔE 7.0 ± 0.5 kcal/mol

C[CH:1](/C(P)=N\[SH:3])[CH3:2]>>C/[CH:1]=C(/P)N=[S:3].[CH4:2]
broken C1–C2, S3–H4; formed C2–H4
ΔE 32.4 ± 2.1 kcal/mol

O=C1[C@@H](Cl)[S:3][C@@H:1]1[OH:2]>>O=C(C(Cl)[SH:3])[CH:1]=[O:2]
broken C1–S3, O2–H4; formed S3–H4
ΔE 1.6 ± 0.5 kcal/mol

Brc1no[cH:1]n1.C1CC([CH:3]=[O:2])C1>>Brc1no[c:1]([CH:3](C2CCC2)[OH:2])n1
broken C1–H4; formed C1–C3, H4–O2
ΔE -18.0 ± 0.8 kcal/mol

CCN[C:1](C(C)(F)[CH3:3])=[C:2]=O>>CCN[C@@:1]1([CH:2]=O)[C@@](C)(F)[CH2:3]1
broken C3–H4; formed C1–C3, C2–H4
ΔE 5.0 ± 0.7 kcal/mol

CC(C)(F)C([NH:3][CH2:2][CH3:1])=[C:4]=O>>CC(C)(F)C(=[NH:3])[CH:4]=O.[CH2:1]=[CH2:2]
broken C1–H5, C2–N3; formed C4–H5
ΔE 10.6 ± 0.7 kcal/mol

CC(C)(F)[C:3](=C=[O:4])[NH:2][CH2:1]C>>CC(C)(F)[C:3]#C[OH:4].C[CH:1]=[NH:2]
broken C1–H5, N2–C3; formed O4–H5
ΔE 40.8 ± 0.7 kcal/mol

CCN[C:1](=C=[O:2])[C:3](C)(F)[CH3:4]>>CCN[C:1]#C[OH:2].C[C:3](F)=[CH2:4]
broken C1–C3, C4–H5; formed O2–H5
ΔE 56.6 ± 0.7 kcal/mol

CCNC(=[C:1]=O)[C:2](C)(F)[CH3:3]>>CCN/C([C:1](=O)[CH3:3])=[C:2](\C)F
broken C2–C3; formed C1–C3
ΔE -10.6 ± 0.7 kcal/mol

CCC[C@:3]1([O:2]N=[CH2:1])[CH2:4][C@H:5]1C>>CCC/[C:3]([CH2:4][CH2:1]N=[O:2])=[CH:5]/C
broken O2–C3, C4–C5; formed C1–C4
ΔE 0.6 ± 0.7 kcal/mol

CCC[C@:3]1([O:2]N=[CH2:1])[CH2:4][C@H:5]1C>>CCC[C:3](=[CH2:4])[CH:5](C)[CH2:1]N=[O:2]
broken O2–C3, C4–C5; formed C1–C5
ΔE 1.7 ± 0.7 kcal/mol

CC[CH2:4][C@@:3]1([O:2]N=[CH2:1])C[C@@H]1C>>CC/[CH:4]=[C:3]1\CC1C.N([CH3:1])=[O:2]
broken O2–C3, C4–H5; formed C1–H5
ΔE 40.6 ± 0.7 kcal/mol

C=NO[C@@:1]1(CCC)[CH2:2][C@H:3]1C>>C=NO[CH:1](CCC)[C:3](C)=[CH2:2]
broken C1–C2, C3–H4; formed C1–H4
ΔE -5.9 ± 0.7 kcal/mol

CCC[C@@:3]1([O:2]N=[CH2:1])[C@H](C)[CH2:4]1>>CCC[C:3]1=[CH:4]C1C.N([CH3:1])=[O:2]
broken O2–C3, C4–H5; formed C1–H5
ΔE 54.0 ± 0.7 kcal/mol

C=NO[C@@]1(CCC)[CH2:1][C@H:2]1[CH3:3]>>C=NOC(CCC)([CH3:1])[CH:2]=[CH2:3]
broken C1–C2, C3–H4; formed C1–H4
ΔE -5.6 ± 0.7 kcal/mol

O=C(F)[C@@:1]12[CH2:2][C@@H:3]1[CH2:4]2>>O=C(F)[C:1]([CH:3]=[CH2:2])=[CH2:4]
broken C1–C2, C3–C4
ΔE -22.0 ± 0.5 kcal/mol

O=[C:1]([F:2])[C@@:3]12C[C@@H]1[CH2:4]2>>O=[C:1]=[C:3]1CC1[CH2:4][F:2]
broken C1–F2, C3–C4; formed F2–C4
ΔE 14.5 ± 0.5 kcal/mol

O=[C:1]([F:2])[C@:3]12C[C@H:4]1C2>>O=[C:1]=[C:3]1C[CH:4]([F:2])C1
broken C1–F2, C3–C4; formed F2–C4
ΔE 4.3 ± 0.5 kcal/mol

FC(=[O:1])[C@:2]12C[C@H:4]1[CH2:3]2>>F/C([OH:1])=[C:2]1\C[CH:4]=[CH:3]1
broken C2–C4, C3–H5; formed O1–H5
ΔE 12.6 ± 0.5 kcal/mol